Substituent effects on [R]C#C with cyclopentadiene ([4+2] cycloaddition), computed (electronic energies, gas phase; relative to separate molecules; lowest routes found; ±0.4 kcal/mol)

R = bromo: C#CBr.C1=CCC=C1 → BrC1=C[C@@H]2C=C[C@H]1C2

R,barrier / kcal/mol,reaction energy / kcal/mol
hydroxymethyl,19.8,-34.6
oxiranyl,19.5,-36.0
methylthio,19.9,-36.3
bromo,19.5,-40.5
isopropenyl,22.6,-35.1
tert-butyl,25.0,-32.4